Lowest calculated barriers found (gas phase, no zero-point energy; reactants and products apart; closed-shell steps only; machine-learned potential)

From N=C1CCC2CNB(N)N12
→ N#CCCC1CNB(N)N1: barrier 3.25 ± 0.03 eV, ΔE = 0.34 ± 0.03 eV
→ N=C1CC[C-]2C[NH2+]B(N)N12: barrier 3.58 ± 0.03 eV, ΔE = 3.29 ± 0.03 eV
→ N=CC1CCC(=N)N1BN: barrier 3.91 ± 0.03 eV, ΔE = 1.42 ± 0.03 eV
→ N=CCCC1=NB(N)NC1: barrier 4.14 ± 0.03 eV, ΔE = 1.09 ± 0.03 eV
→ CCC1CNB(N)N1C#N: barrier 4.33 ± 0.03 eV, ΔE = 0.41 ± 0.03 eV
From O=C=C(O)/C(Cl)=C(\O)C1CO1
→ O=C/C(O)=C(/Cl)C(=O)C1CO1: barrier 1.13 ± 0.03 eV, ΔE = -0.72 ± 0.03 eV
→ O=C1O/C(=C\CO)C(Cl)=C1O: barrier 1.19 ± 0.03 eV, ΔE = -2.45 ± 0.03 eV
→ O=C(/C(Cl)=C/O)C1CO1.[C-]#[O+]: barrier 1.56 ± 0.03 eV, ΔE = -0.93 ± 0.03 eV
→ O.O=C=C=C(Cl)C(=O)C1CO1: barrier 1.80 ± 0.03 eV, ΔE = 0.62 ± 0.03 eV
→ Oc1oc(C2CO2)c(Cl)c1O: barrier 2.23 ± 0.04 eV, ΔE = -0.81 ± 0.03 eV
From CC1(F)NCS1.N=C1NC(P)O1
→ CC1(F)SCN1C(=N)N.O=CP: barrier 2.51 ± 0.04 eV, ΔE = -0.79 ± 0.04 eV
From CC1=CN(C)C1C
→ C/C=C(C)/C=N/C: barrier 1.23 ± 0.02 eV, ΔE = -0.80 ± 0.02 eV
→ C[C-]1C(C)C=[N+]1C: barrier 2.37 ± 0.02 eV, ΔE = 1.34 ± 0.02 eV
From COC(S)N(C)C#N
→ CN(C#N)C=S.CO: barrier 1.52 ± 0.02 eV, ΔE = 0.26 ± 0.03 eV
→ CN=C=N.COC=S: barrier 1.67 ± 0.02 eV, ΔE = 0.43 ± 0.02 eV
→ CNC#N.COC=S: barrier 1.73 ± 0.02 eV, ΔE = 0.27 ± 0.02 eV
→ CN1C(=N)COC1S: barrier 3.99 ± 0.02 eV, ΔE = -0.70 ± 0.02 eV
From C=NBC.CO/C(C)=N/N
→ C=N[BH-](C)/[N+](N)=C(/C)OC: barrier 0.00 ± 0.03 eV, ΔE = -0.38 ± 0.03 eV
→ CBNCC(C)(N=N)OC: barrier 1.20 ± 0.03 eV, ΔE = -0.90 ± 0.03 eV
From C=C(S)[SiH](OC)SCC
→ CCS[SiH](OC)C(C)=S: barrier 2.57 ± 0.03 eV, ΔE = -0.05 ± 0.03 eV
→ C=C.C=C(S)[SiH](S)OC: barrier 3.09 ± 0.03 eV, ΔE = 0.97 ± 0.03 eV
→ C=C[Si](S)(OC)SCC: barrier 3.16 ± 0.03 eV, ΔE = -1.08 ± 0.03 eV
→ C=C(S)[Si](=S)OC.CC: barrier 3.26 ± 0.03 eV, ΔE = 0.24 ± 0.03 eV
→ C=C(S)[SiH2]OC.CC=S: barrier 3.35 ± 0.03 eV, ΔE = 2.09 ± 0.03 eV
→ CO[Si@@H]1S[C@@H](C)[C@@]1(C)S: barrier 4.13 ± 0.03 eV, ΔE = -0.25 ± 0.03 eV
→ C=C=S.CCS[SiH2]OC: barrier 4.19 ± 0.09 eV, ΔE = 1.54 ± 0.03 eV
From C/N=N/[C@@H]1COCC[C@H]1O
→ CN/N=C/COCCC=O: barrier 1.70 ± 0.03 eV, ΔE = 0.58 ± 0.03 eV
→ C=NN[C@@H]1COCC[C@H]1O: barrier 3.19 ± 0.03 eV, ΔE = 0.10 ± 0.03 eV
→ C=C[C@@H](O)[C@@H](CO)/N=N/C: barrier 3.56 ± 0.03 eV, ΔE = 0.60 ± 0.03 eV
→ CCOCC(C=O)/N=N/C: barrier 4.00 ± 0.03 eV, ΔE = 0.62 ± 0.03 eV
From C=C(Cl)C(F)Br.CBC
→ CB(C)C[C@@H](Cl)[C@H](F)Br: barrier 0.33 ± 0.03 eV, ΔE = -1.60 ± 0.03 eV
→ CBC[C@@](C)(Cl)[C@H](F)Br: barrier 1.12 ± 0.03 eV, ΔE = -1.21 ± 0.03 eV
→ C=CC(F)Br.CB(C)Cl: barrier 1.79 ± 0.03 eV, ΔE = -1.74 ± 0.03 eV
→ C=C(Cl)CBr.CB(C)F: barrier 1.99 ± 0.03 eV, ΔE = -2.53 ± 0.03 eV
From CB1CN(C)C1.CNC(=S)CS
→ CB(CNC(=S)CS)CN(C)C: barrier 1.27 ± 0.04 eV, ΔE = -1.27 ± 0.04 eV
→ C=[N+](C)C[B-](C)(CS)C(=S)NC: barrier 2.50 ± 0.04 eV, ΔE = -0.84 ± 0.04 eV
From CC1=C=C(F)C(C)NN1
→ CC=C=C(F)C(C)N=N: barrier 2.70 ± 0.03 eV, ΔE = -0.08 ± 0.03 eV
→ C.CC1=C=C(F)C=NN1: barrier 4.18 ± 0.03 eV, ΔE = -0.17 ± 0.03 eV
From CON=C=C=C1NCO1
→ C=O.N#C/C=C1/NCO1: barrier 1.00 ± 0.03 eV, ΔE = -2.58 ± 0.03 eV
→ CO/C(C#N)=C1\NCO1: barrier 1.28 ± 0.09 eV, ΔE = -2.76 ± 0.03 eV
→ C=[NH+]C([O-])=C=C=NOC: barrier 1.39 ± 0.03 eV, ΔE = -0.07 ± 0.03 eV
→ C=O.CON=C=C=C=N: barrier 1.85 ± 0.03 eV, ΔE = 0.43 ± 0.03 eV